Loss of methane: 21 computed examples (gas phase, electronic energies; reactants and products apart; closed-shell steps only)

barrier, reaction energy in kJ/mol
CC(=N)CF → C.N#CCF: 457 ± 8, 45 ± 1
CC(=N)S → C.N=C=S: 342 ± 1, 14 ± 1
CC(=O)CCC(=N)CC(C)=O → C.CC(=O)CC1=NC(=O)CC1: 356 ± 3, 1 ± 3
CC(=N)CCO → C.N=C1CCO1: 426 ± 2, 88 ± 2
CC/C(F)=C(\O)NP → C.C=C(F)C(=O)NP: 263 ± 2, -27 ± 2
CN(O)C(C)(O)SCN=O → C.CC(O)(N=O)SCN=O: 453 ± 3, 94 ± 3
C=CC(C)=N → C.C=CC#N: 427 ± 2, 26 ± 1
CC(=O)NCC=N → C.N=CCN=C=O: 371 ± 2, 73 ± 2
C=CS/C=C(C)\C(C)=C/C → C.C=CSC=C=C(C)C=C: 393 ± 3, 145 ± 3
CC(=N)Br → C.N#CBr: 434 ± 2, 86 ± 1
C=NC1=CC(C)CC1 → C.C=NC1=CCC=C1: 324 ± 2, 73 ± 2
C[C@H]([C@@H](C)Cl)[C@H](C)N → C.C/C(=C/N)C(C)Cl: 441 ± 2, 67 ± 2
CC(=N)C(C)(C)C.CC(=O)O → C.CC(=N)C(C)(C)C.O=C=O: 207 ± 3, -28 ± 3
CC(=N)C(C)C → C.CC1=NC1C: 440 ± 9, 169 ± 2
COC(C)/C(C)=C(/C)SC → C.CS/C(C)=C(/C)C(C)=O: 456 ± 3, -16 ± 3
CC(=O)NC(=N)Cc1ccc(C)cc1 → C.Cc1ccc(CC(=N)N=C=O)cc1: 375 ± 4, 71 ± 4
CC(=N)C(C)(C)C → C.CC(C)(C)C#N: 410 ± 2, 8 ± 2
CC(=O)NCC(=N)CN → C.N=C(CN)CN=C=O: 381 ± 3, 83 ± 3
CC(=O)NC(C)S → C.CC(=O)NC=S: 356 ± 9, 41 ± 2
CC=N.CN(C)C → C.C#N.CN(C)C: 278 ± 2, 27 ± 2
CC(=O)CCC=N → C.O=C1CCC=N1: 359 ± 2, 9 ± 2